Loss of carbon dioxide, calculated (electronic energies, gas phase; products apart, ions in contact; closed-shell steps only; from a machine-learned potential)

(barrier, reaction energy; kJ/mol)
NC(=O)c1cccc(/C=C\C(=O)O)c1 → C=Cc1cccc(C(N)=O)c1.O=C=O: 273 ± 4, -20 ± 4
CO/C([O-])=C1/C(=O)OC(=O)C1CC=O → CO/C([O-])=C1/C(=O)O[C@@H]2C[C@H]12.O=C=O: 274 ± 2, 85 ± 2
O=C(O)C/C=C\c1ccccc1 → C/C=C\c1ccccc1.O=C=O: 310 ± 2, -24 ± 2
CC/C=C/c1cccc(CC(=O)O)c1 → CC/C=C/c1cccc(C)c1.O=C=O: 311 ± 2, -26 ± 2
C=Cc1cccc(/C=C/CC(=O)O)c1 → C=Cc1cccc(/C=C/C)c1.O=C=O: 315 ± 2, -24 ± 2
O=C(O)C/C=C/CS → C/C=C/CS.O=C=O: 319 ± 2, -24 ± 2